Calculated reactions, lowest barriers found (gas phase, no zero-point energy; ±0.6 kcal/mol)

{"reactant": "CC[C@]12C[C@@]1(C(=O)F)C2", "reactions_kcal_mol": [{"product": "C=C(CC)C(=C)C(=O)F", "reaction_energy": -18.8, "barrier": 42.2}, {"product": "CC[C@]12C[C@](F)(C1)C2=O", "reaction_energy": 15.2, "barrier": 79.8}, {"product": "CCC1=C/C(=C(\\O)F)C1", "reaction_energy": 12.2, "barrier": 79.8}]}